Loss of hydrogen fluoride, calculated (electronic energies, gas phase; products apart; closed-shell steps only; ±0.6 kcal/mol)

(reaction energy, barrier; kcal/mol)
C/N=C(\C)C(C)(C)F | C=C(C)/C(C)=N/C.F | 15.1 | 57.9
CC(/C=C/N)OF | C[C@H]1O[C@@H]1[C]N.F | -22.5 | 23.3
C=C1S[C@H](F)C[C@]1(F)Cl | C=C1SC=CC1(F)Cl.F | 11.5 | 56.5
OCOCCF | C=COCO.F | 10.2 | 66.0
C[C@H]1N(N)C[C@@]1(O)F | CC1C(O)=CN1N.F | 25.4 | 60.3
C=C(F)CSC(C)CC | C=C=CSC(C)CC.F | 24.6 | 74.2